Calculated barriers (electronic energies, gas phase; relative to separate molecules; closed-shell steps only; machine-learned potential, ±3 kJ/mol)

product, barrier (kJ/mol)

C#CC1[SH+][BH-]1C.CB1C(F)=C1F
CB1C=C(C2[SH+][BH-]2C)C(F)=C1F	98
C#CC1(B(C)/C(F)=C/F)[SH+][BH-]1C	211

* * *

CC(C)=CC(C)(CO)ON
C/C(=C/C(C)C)ON.C=O	211  (loss of formaldehyde)
CC1(C)CC(C)(ON)CO1	295
CC(C)[C@@H]1OC[C@]1(C)ON	315
C=O.CC(C)=CC(C)ON	366  (loss of formaldehyde)